Easiest computed reactions found for COC(=O)OCCN, by partner (gas phase, no zero-point energy; reactants and products apart; from a machine-learned potential, ±3 kJ/mol)

barrier and reaction energy in kJ/mol
nitrone → COC(=O)OCCNCN(C)O   88   -75
vinyl alcohol → COC(O)(CC=O)OCCN   128   -5
dimethylamine → COC(=O)N(C)C.NCCO   144   -27
ethanol → CCOC(O)(OC)OCCN   174   16
methylamine → CNC(O)(OC)OCCN   188   24
water → COC(O)(O)OCCN   192   28